Lowest calculated barriers found (gas phase, no zero-point energy; relative to separate molecules; products apart, ions in contact)

# CO.O=COC(F)(F)F

| product | barrier (kcal/mol) | reaction energy (kcal/mol) | kind |
|---|---|---|---|
| COC=O.OC(F)(F)F | 24.9 ± 0.6 | -13.2 ± 0.6 |  |
| O=CCO.OC(F)(F)F | 64.1 ± 0.6 | -2.6 ± 0.6 |  |
| COC(O)OC(F)(F)F | 64.4 ± 0.7 | -10.0 ± 0.6 |  |

* * *

# C=O.CN=[N+]=[N-]

| product | barrier (kcal/mol) | reaction energy (kcal/mol) | kind |
|---|---|---|---|
| CN1CON=N1 | 19.2 ± 0.5 | -1.1 ± 0.4 | [3+2] cycloaddition |
| CN1N=NCO1 | 28.2 ± 0.5 | +8.1 ± 0.4 | [3+2] cycloaddition |

* * *

# C#CCC=O.CN=[N+]=[N-]

| product | barrier (kcal/mol) | reaction energy (kcal/mol) | kind |
|---|---|---|---|
| Cn1nncc1CC=O | 17.8 ± 0.6 | -70.3 ± 0.7 | [3+2] cycloaddition |

* * *

# CN=[N+]=[N-].O=CC1CO1

| product | barrier (kcal/mol) | reaction energy (kcal/mol) | kind |
|---|---|---|---|
| CN1N=N[C@H]([C@@H]2CO2)O1 | 31.3 ± 0.6 | +12.4 ± 0.6 | [3+2] cycloaddition |
| CN1O[C@H]1[C@@H]1CO1.N#N | 37.0 ± 0.6 | -21.2 ± 0.6 |  |
| C/N=[N+]1\[N-]C(C=O)CO1 | 59.0 ± 0.6 | +5.6 ± 0.6 |  |

* * *

# CN=[N+]=[N-].O=Cc1ccc(Cl)cc1

| product | barrier (kcal/mol) | reaction energy (kcal/mol) | kind |
|---|---|---|---|
| CN1N=N[C@H]2C(C=O)=CC=C(Cl)[C@H]21 | 30.9 ± 0.9 | +5.4 ± 0.9 | [3+2] cycloaddition |
| CN1N=N[C@H]2C(Cl)=CC=C(C=O)[C@H]21 | 32.9 ± 0.9 | +2.8 ± 0.9 | [3+2] cycloaddition |
| CN1N=NC(c2ccc(Cl)cc2)O1 | 33.0 ± 0.9 | +15.4 ± 0.9 | [3+2] cycloaddition |
| CN1N=N[C@H]2C=C(Cl)C=C[C@]21C=O | 34.4 ± 0.9 | +9.9 ± 0.9 | [3+2] cycloaddition |
| CN1N=N[C@]2(Cl)C=CC(C=O)=C[C@H]12 | 35.1 ± 0.9 | +5.0 ± 0.9 | [3+2] cycloaddition |
| CN=[N+]=Nc1ccc(C=O)cc1.[Cl-] | 60.9 ± 1.0 | +28.7 ± 0.9 | substitution at carbon |

* * *

# CCC=O.CN=[N+]=[N-]

| product | barrier (kcal/mol) | reaction energy (kcal/mol) | kind |
|---|---|---|---|
| CCC1ON=NN1C | 22.0 ± 0.6 | +1.8 ± 0.6 | [3+2] cycloaddition |
| CCC1N=NN(C)O1 | 31.4 ± 0.6 | +11.5 ± 0.6 | [3+2] cycloaddition |